Partners for FCC(F)(F)F: lowest calculated barriers found (gas phase, electronic energies; reactants and products apart; closed-shell steps only; machine-learned potential)

| partner | products | barrier (kJ/mol) | reaction energy (kJ/mol) |
|---|---|---|---|
| nitrone | CN(O)CC(F)C(F)(F)F | 168 ± 3 | -91 ± 3 |
| methylborane | CBF.CC(F)(F)F | 206 ± 3 | -267 ± 2 |
| formonitrile oxide | O/N=C\C(F)C(F)(F)F | 219 ± 3 | -131 ± 3 |
| hydrazine | F.FC=C(F)F.NN | 236 ± 2 | +149 ± 2 |
| phosphaethene | FPCCC(F)(F)F | 238 ± 9 | -228 ± 2 |
| 2-methoxybutadiene | C=C[C@](C)(OC)[C@H](F)C(F)(F)F | 248 ± 9 | -65 ± 4 |